Computed reactions, easiest found (electronic energies, gas phase; products apart; closed-shell steps only)

reactant: CCN1SS1
product: CCN=S=S
reaction energy: -16 ± 1 kcal/mol
barrier: 25 ± 2 kcal/mol

reactant: CCN1SS1
product: CC[N+](=S)[S-]
reaction energy: -4 ± 1 kcal/mol
barrier: 30 ± 2 kcal/mol

reactant: CCC1(NC)OCNO1
product: CC/C(=N\C)ONCO
reaction energy: +6 ± 1 kcal/mol
barrier: 44 ± 1 kcal/mol

reactant: CCC1(NC)OCNO1
product: CC/C(=N/C)ONCO
reaction energy: +12 ± 1 kcal/mol
barrier: 58 ± 1 kcal/mol

reactant: CCC1(NC)OCNO1
product: CNC1(C)COCNO1
reaction energy: +7 ± 1 kcal/mol
barrier: 100 ± 1 kcal/mol

reactant: C/C=C1\CCC(C)(Cl)[SiH2]1
product: C/C=C1\CC[C@H](C)[Si@@H]1Cl
reaction energy: -37 ± 1 kcal/mol
barrier: 47 ± 1 kcal/mol

reactant: C/C=C1\CCC(C)(Cl)[SiH2]1
product: C/C=C1\CC=C(C)[SiH2]1.Cl
reaction energy: +15 ± 1 kcal/mol
barrier: 51 ± 1 kcal/mol

reactant: C/C=C1\CCC(C)(Cl)[SiH2]1
product: C=C1CC/C(=C\C)[SiH2]1.Cl
reaction energy: +21 ± 1 kcal/mol
barrier: 57 ± 1 kcal/mol

reactant: C/C=C1\CCC(C)(Cl)[SiH2]1
product: C/C=C1\CCC(C)=[SiH]1.Cl
reaction energy: +39 ± 1 kcal/mol
barrier: 67 ± 1 kcal/mol